Lowest calculated barriers found (gas phase, no zero-point energy; products apart; from a machine-learned potential, ±0.8 kcal/mol)

Reactions of C=C(C)/C(=N\COC)OCO
* C=C(C)C(=O)NCOC.C=O, energy change 1.3 kcal/mol, activation energy 17.8 kcal/mol
* C=C(C)/C(O)=N\COC.C=O, energy change 17.6 kcal/mol, activation energy 55.6 kcal/mol
* C=N/C(OCO)=C(/C)COC, energy change 15.2 kcal/mol, activation energy 58.7 kcal/mol
* COC/N=C1/OCOCC1C, energy change 1.5 kcal/mol, activation energy 75.8 kcal/mol
* C=C(C)/C(=N\[C]OC)OCO.[H][H], energy change 60.2 kcal/mol, activation energy 94.0 kcal/mol